Calculated reactions, lowest barriers found (electronic energies, gas phase; reactants and products apart; closed-shell steps only)

CC(F)NSCO
* C/C=N\SCO.F, activation energy 47.2 ± 0.5 kcal/mol, reaction energy +11.2 ± 0.5 kcal/mol  (loss of hydrogen fluoride)
* C=CNSCO.F, activation energy 49.6 ± 0.5 kcal/mol, reaction energy +18.9 ± 0.5 kcal/mol  (loss of hydrogen fluoride)
* C/C=N/SCO.F, activation energy 50.5 ± 0.5 kcal/mol, reaction energy +11.1 ± 0.5 kcal/mol  (loss of hydrogen fluoride)
* C=O.CC(F)NS, activation energy 53.7 ± 0.5 kcal/mol, reaction energy +19.6 ± 0.5 kcal/mol  (loss of formaldehyde)
* CC(N)F.OC=S, activation energy 64.6 ± 0.5 kcal/mol, reaction energy -3.2 ± 0.5 kcal/mol
* CC(=N)F.OCS, activation energy 87.2 ± 0.5 kcal/mol, reaction energy +3.8 ± 0.5 kcal/mol
* C.OCS/N=C/F, activation energy 104.5 ± 0.5 kcal/mol, reaction energy +18.5 ± 0.5 kcal/mol  (loss of methane)


CC(C)=C=C1CCO1
* C=C=C=C(C)C.C=O, activation energy 56.5 ± 2.0 kcal/mol, reaction energy +17.8 ± 0.4 kcal/mol  (retro-[2+2] cycloaddition)
* C=C.CC(C)=C=C=O, activation energy 60.0 ± 0.4 kcal/mol, reaction energy +5.6 ± 0.3 kcal/mol  (retro-[2+2] cycloaddition)
* C=C(C)C#CCCO, activation energy 61.5 ± 0.3 kcal/mol, reaction energy -11.3 ± 0.3 kcal/mol
* C=C(C)C#COCC, activation energy 77.2 ± 0.3 kcal/mol, reaction energy +5.0 ± 0.3 kcal/mol
* CC1(C)C#COCC1, activation energy 88.7 ± 0.3 kcal/mol, reaction energy +30.4 ± 0.3 kcal/mol  ([1,3] shift of a group)
* CC(C)=C=C=CCO, activation energy 90.6 ± 0.3 kcal/mol, reaction energy -2.2 ± 0.3 kcal/mol


CC1(C)N2B[SiH2]C1(F)O2
* CC1(C)N2[BH-]3[SiH2]C1(F)[O+]32, activation energy 1.5 ± 0.6 kcal/mol, reaction energy -4.8 ± 0.6 kcal/mol  (ring closure (ring of 3))
* CC(C)=NB[SiH2]C(=O)F, activation energy 21.7 ± 2.1 kcal/mol, reaction energy -87.0 ± 0.7 kcal/mol
* BN1[O+]2[SiH-]C2(F)C1(C)C, activation energy 28.9 ± 0.7 kcal/mol, reaction energy +1.9 ± 0.6 kcal/mol
* CC1(C)N2[BH2-][Si@H]3[O+]2[C@]31F, activation energy 28.9 ± 0.7 kcal/mol, reaction energy +10.0 ± 0.6 kcal/mol


CC1=C(N)CC=C1CF
* CC1=C(CF)CC=C1N, activation energy 35.0 ± 0.6 kcal/mol, reaction energy -0.9 ± 0.6 kcal/mol  ([1,5] hydrogen shift)
* CC1=C(CF)C=CC1N, activation energy 36.5 ± 0.6 kcal/mol, reaction energy +7.4 ± 0.6 kcal/mol  ([1,5] hydrogen shift)
* C=C/C(CF)=C(/C)[C]N, activation energy 57.9 ± 0.7 kcal/mol, reaction energy +53.4 ± 0.6 kcal/mol  (ring opening)
* CC1=C(CF)CCC1=N, activation energy 84.2 ± 0.6 kcal/mol, reaction energy -5.1 ± 0.6 kcal/mol  ([1,5] hydrogen shift)
* C/C=C(/CF)C(C)=C=N, activation energy 107.3 ± 0.6 kcal/mol, reaction energy +27.3 ± 0.6 kcal/mol


C[BH2-]N(C#[S+])CB(O)O
* CBN(C=S)CB(O)O, activation energy 10.5 ± 0.6 kcal/mol, reaction energy -43.0 ± 0.6 kcal/mol  ([1,3] hydrogen shift)
* BN(CB(O)O)C(C)=S, activation energy 25.2 ± 0.6 kcal/mol, reaction energy -30.0 ± 0.6 kcal/mol  ([1,3] shift of a group)
* C[BH2-][N+]1=C(S)OB(O)C1, activation energy 40.9 ± 0.7 kcal/mol, reaction energy -14.3 ± 0.6 kcal/mol
* C=[N+]([BH2-]C)C=S.O=BO, activation energy 68.8 ± 0.6 kcal/mol, reaction energy +32.3 ± 0.6 kcal/mol
* C[BH2-][N+]1=C(S)C1B(O)O, activation energy 81.2 ± 0.6 kcal/mol, reaction energy +21.1 ± 0.6 kcal/mol


C[C@H]1CCCC[C@@H]1F
* CC1C=CCCC1.F, activation energy 63.1 ± 0.6 kcal/mol, reaction energy +15.9 ± 0.6 kcal/mol  (loss of hydrogen fluoride)
* CC1=CCCCC1.F, activation energy 63.1 ± 0.6 kcal/mol, reaction energy +14.1 ± 0.6 kcal/mol  (loss of hydrogen fluoride)
* CC(F)C1CCCC1, activation energy 87.4 ± 0.6 kcal/mol, reaction energy +6.4 ± 0.6 kcal/mol
* C=CCCC(C)CF, activation energy 101.1 ± 2.1 kcal/mol, reaction energy +26.3 ± 0.6 kcal/mol


CC[C@](O)(F)[C@](C)(O)F
* CCC(=O)C(C)(O)F.F, activation energy 43.4 ± 0.6 kcal/mol, reaction energy +10.6 ± 0.6 kcal/mol  (loss of hydrogen fluoride)
* CCC(O)(F)C(C)=O.F, activation energy 44.5 ± 0.6 kcal/mol, reaction energy +10.6 ± 0.6 kcal/mol  (loss of hydrogen fluoride)
* C=C(F)C(O)(F)CC.O, activation energy 85.5 ± 0.7 kcal/mol, reaction energy +27.7 ± 0.6 kcal/mol  (loss of water)


O/C(C#CCCl)=C/S
* OC(=C=CCCl)C=S, activation energy 29.1 ± 0.6 kcal/mol, reaction energy -1.3 ± 0.6 kcal/mol  ([1,5] hydrogen shift)
* O=C(C#CCCl)CS, activation energy 58.5 ± 0.6 kcal/mol, reaction energy -6.5 ± 0.6 kcal/mol  ([1,3] hydrogen shift)
* [O-]c1c[sH+]c(CCl)c1, activation energy 62.6 ± 0.6 kcal/mol, reaction energy +2.2 ± 0.6 kcal/mol
* OC(=C=C=CCl)CS, activation energy 66.4 ± 0.6 kcal/mol, reaction energy +7.6 ± 0.6 kcal/mol  ([1,5] hydrogen shift)


C/C(Cl)=C(\C)Br.C=C(ON)OP
* C=C(Cl)[C@](C)(Br)C[C@@H](ON)OP, activation energy 38.4 ± 2.2 kcal/mol, reaction energy -23.5 ± 0.8 kcal/mol  (addition)
* C=C(Br)[C@](C)(Cl)[C@@](C)(ON)OP, activation energy 39.8 ± 0.9 kcal/mol, reaction energy -21.0 ± 0.9 kcal/mol  (addition)
* C=C(Cl)[C@](C)(Br)[C@](C)(ON)OP, activation energy 43.6 ± 0.9 kcal/mol, reaction energy -21.3 ± 0.8 kcal/mol  (addition)


CC(N)OC#CN
* CC=N.NC=C=O, activation energy 20.8 ± 0.5 kcal/mol, reaction energy -9.4 ± 0.5 kcal/mol
* C=CN.NC=C=O, activation energy 28.1 ± 0.6 kcal/mol, reaction energy -6.4 ± 0.5 kcal/mol
* CC=N.NC#CO, activation energy 38.9 ± 0.5 kcal/mol, reaction energy +18.7 ± 0.5 kcal/mol


CCOC(F)(F)C(=S)Br
* CC=O.FC(F)=C(S)Br, activation energy 53.8 ± 0.6 kcal/mol, reaction energy +26.6 ± 0.6 kcal/mol  (loss of acetaldehyde)
* C=C.OC(F)(F)C(=S)Br, activation energy 63.7 ± 0.6 kcal/mol, reaction energy +16.9 ± 0.6 kcal/mol  (loss of ethylene)
* Br.CC1OC(F)(F)C1=S, activation energy 68.3 ± 0.7 kcal/mol, reaction energy +15.2 ± 0.7 kcal/mol  (loss of hydrogen bromide)
* CCOC1(Br)SC1(F)F, activation energy 69.8 ± 0.6 kcal/mol, reaction energy +14.7 ± 0.6 kcal/mol
* CCF.O=C(F)C(=S)Br, activation energy 70.3 ± 0.6 kcal/mol, reaction energy +8.7 ± 0.6 kcal/mol
* CCOC(F)(Br)C(F)=S, activation energy 74.6 ± 0.7 kcal/mol, reaction energy +6.5 ± 0.6 kcal/mol


CN(S)C#CN.OC(O)C1=NC1
* CN(S)C(=C=N)N1CC1C(O)O, activation energy 22.7 ± 0.8 kcal/mol, reaction energy -39.0 ± 0.8 kcal/mol  (addition)
* C/N=C(/NC#CN(C)S)C(O)O, activation energy 63.7 ± 0.8 kcal/mol, reaction energy -42.1 ± 0.8 kcal/mol